Lowest calculated barriers found (electronic energies, gas phase; reactants and products apart; closed-shell steps only)

Reactant: CC(F)C1C=C1.F/N=C1/CC1=S
Product: C[C@H](F)[C@@H]1[C@H]2SC3=C(C3)N(F)[C@H]21
Reaction energy: -47.9 ± 0.8 kcal/mol
Barrier: 13.0 ± 0.9 kcal/mol

---

Reactant: C/C=C(\C)CC(O)(O)CCC
Product: C/C=C(\C)CC(=O)CCC.O
Reaction energy: 8.9 ± 0.4 kcal/mol
Barrier: 47.2 ± 0.5 kcal/mol

Reactant: C/C=C(\C)CC(O)(O)CCC
Product: CC=C(C)C.CCCC(=O)O
Reaction energy: -0.8 ± 0.4 kcal/mol
Barrier: 79.1 ± 0.4 kcal/mol

Reactant: C/C=C(\C)CC(O)(O)CCC
Product: C/C=C(\C)CC(=O)O.CCC
Reaction energy: 0.3 ± 0.4 kcal/mol
Barrier: 82.5 ± 0.5 kcal/mol

Reactant: C/C=C(\C)CC(O)(O)CCC
Product: CC[C@H]1C(O)(O)C[C@]1(C)CC
Reaction energy: 3.7 ± 0.4 kcal/mol
Barrier: 100.2 ± 0.4 kcal/mol

Reactant: C/C=C(\C)CC(O)(O)CCC
Product: C[C@@H]1[C@@H](C)CC(O)(O)C[C@H]1C
Reaction energy: -19.9 ± 0.5 kcal/mol
Barrier: 111.1 ± 0.5 kcal/mol

---

Reactant: C/C=C(C=O)/C(C)=C(/C)CC
Product: C/C=C(/C)[C@]1(C)/C(=C/C)[C@@H]1O
Reaction energy: 27.6 ± 0.4 kcal/mol
Barrier: 51.4 ± 0.4 kcal/mol

Reactant: C/C=C(C=O)/C(C)=C(/C)CC
Product: CC1=C(C)[C@H](C)[C@@H](C)/C1=C\O
Reaction energy: -17.1 ± 0.5 kcal/mol
Barrier: 81.3 ± 0.5 kcal/mol

---

Reactant: CCC(N)(O)N(N)C(N)=S
Product: CCC([NH3+])([O-])N(N)C(N)=S
Reaction energy: 15.9 ± 0.7 kcal/mol
Barrier: 36.8 ± 0.7 kcal/mol

Reactant: CCC(N)(O)N(N)C(N)=S
Product: CCC(N)(O)N(N)C(=N)S
Reaction energy: 15.5 ± 0.7 kcal/mol
Barrier: 49.7 ± 0.7 kcal/mol

Reactant: CCC(N)(O)N(N)C(N)=S
Product: CCC(=N)N(N)C(N)=S.O
Reaction energy: 9.9 ± 0.7 kcal/mol
Barrier: 55.3 ± 0.7 kcal/mol

Reactant: CCC(N)(O)N(N)C(N)=S
Product: CC.NC(=O)N(N)C(N)=S
Reaction energy: -8.0 ± 0.7 kcal/mol
Barrier: 76.7 ± 0.7 kcal/mol

---

Reactant: N#CC1(S)NCNO1
Product: N#CC(=S)NCNO
Reaction energy: -11.7 ± 0.6 kcal/mol
Barrier: 30.4 ± 0.6 kcal/mol

Reactant: N#CC1(S)NCNO1
Product: N#CC1([S-])[NH2+]CNO1
Reaction energy: 16.1 ± 0.6 kcal/mol
Barrier: 30.6 ± 0.6 kcal/mol

Reactant: N#CC1(S)NCNO1
Product: N#CC1=NCNO1.S
Reaction energy: 6.3 ± 0.6 kcal/mol
Barrier: 42.9 ± 0.6 kcal/mol

Reactant: N#CC1(S)NCNO1
Product: N=C=C(S)NCN=O
Reaction energy: 35.4 ± 0.6 kcal/mol
Barrier: 57.8 ± 0.6 kcal/mol

Reactant: N#CC1(S)NCNO1
Product: N=C([S-])C1=[NH+]CNO1
Reaction energy: 9.0 ± 0.6 kcal/mol
Barrier: 65.8 ± 0.6 kcal/mol

Reactant: N#CC1(S)NCNO1
Product: N#C[C-]([SH2+])NCN=O
Reaction energy: 66.6 ± 0.6 kcal/mol
Barrier: 83.4 ± 0.6 kcal/mol

---

Reactant: C/N=C(\Br)SC.C=C(OC)ON
Product: C=N[C@](Br)(SC)[C@](C)(OC)ON
Reaction energy: -12.6 ± 0.8 kcal/mol
Barrier: 38.5 ± 0.8 kcal/mol

---

Reactant: CN=C=CONC
Product: C/N=C/C=O.C=N
Reaction energy: -41.1 ± 0.5 kcal/mol
Barrier: 21.2 ± 0.5 kcal/mol

Reactant: CN=C=CONC
Product: C/N=C\C=O.C=N
Reaction energy: -34.6 ± 0.5 kcal/mol
Barrier: 24.1 ± 0.5 kcal/mol

---

Reactant: CCC(C)(P)C(C)C
Product: CCC.CCC(C)=P
Reaction energy: 18.0 ± 0.6 kcal/mol
Barrier: 80.0 ± 0.6 kcal/mol

Reactant: CCC(C)(P)C(C)C
Product: C.CCC(=P)C(C)C
Reaction energy: 15.6 ± 0.6 kcal/mol
Barrier: 86.3 ± 2.1 kcal/mol

Reactant: CCC(C)(P)C(C)C
Product: C.CC[C@]1(C)P[C@H]1C
Reaction energy: 12.6 ± 0.6 kcal/mol
Barrier: 94.1 ± 2.1 kcal/mol

Reactant: CCC(C)(P)C(C)C
Product: CCC(CP)C(C)C
Reaction energy: 0.0 ± 0.6 kcal/mol
Barrier: 104.7 ± 0.6 kcal/mol

---

Reactant: N=C1OCC1Br
Product: C=CBr.N=C=O
Reaction energy: -6.7 ± 0.4 kcal/mol
Barrier: 56.5 ± 0.4 kcal/mol

Reactant: N=C1OCC1Br
Product: C=O.N=C=CBr
Reaction energy: 34.5 ± 0.4 kcal/mol
Barrier: 62.3 ± 0.5 kcal/mol

Reactant: N=C1OCC1Br
Product: N=C(Br)C1CO1
Reaction energy: 10.8 ± 0.4 kcal/mol
Barrier: 63.0 ± 0.4 kcal/mol

Reactant: N=C1OCC1Br
Product: N#CC(Br)CO
Reaction energy: -12.5 ± 0.4 kcal/mol
Barrier: 66.9 ± 0.4 kcal/mol

Reactant: N=C1OCC1Br
Product: N#COCCBr
Reaction energy: 0.6 ± 0.4 kcal/mol
Barrier: 86.0 ± 0.4 kcal/mol

---

Reactant: C/C(O)=C/CN.CNC1=C(C)S1
Product: CN[C@]1([C@](C)(O)/C=C/N)S[C@@H]1C
Reaction energy: -45.6 ± 0.8 kcal/mol
Barrier: 28.3 ± 0.8 kcal/mol

Reactant: C/C(O)=C/CN.CNC1=C(C)S1
Product: CC(=O)CCN.CNC1=C(C)S1
Reaction energy: -6.8 ± 0.8 kcal/mol
Barrier: 44.9 ± 0.9 kcal/mol

---

Reactant: BrCOC1=NOCC=C1
Product: C=C/C=C(\N=O)OCBr
Reaction energy: 22.2 ± 0.6 kcal/mol
Barrier: 37.9 ± 0.7 kcal/mol

Reactant: BrCOC1=NOCC=C1
Product: BrCOC1=CC=CON1
Reaction energy: 9.7 ± 0.6 kcal/mol
Barrier: 50.5 ± 0.6 kcal/mol

Reactant: BrCOC1=NOCC=C1
Product: BrCOC1=CCC2ON12
Reaction energy: 13.6 ± 0.6 kcal/mol
Barrier: 63.6 ± 0.6 kcal/mol

Reactant: BrCOC1=NOCC=C1
Product: C1=CCCON=1.O=CBr
Reaction energy: 48.8 ± 0.6 kcal/mol
Barrier: 94.2 ± 0.7 kcal/mol

---

Reactant: CN(C(=O)F)C(C)(C)C=N
Product: CN1C(C)(C)C=NC1(O)F
Reaction energy: 2.1 ± 0.7 kcal/mol
Barrier: 53.3 ± 0.7 kcal/mol

Reactant: CN(C(=O)F)C(C)(C)C=N
Product: C=NC(=O)F.CC(C)=CN
Reaction energy: 28.1 ± 0.7 kcal/mol
Barrier: 63.0 ± 0.7 kcal/mol

Reactant: CN(C(=O)F)C(C)(C)C=N
Product: CC(C)N(C)C(=O)F.[C-]#[NH+]
Reaction energy: 22.2 ± 0.7 kcal/mol
Barrier: 80.9 ± 0.7 kcal/mol

Reactant: CN(C(=O)F)C(C)(C)C=N
Product: C=C(C)N(C)C(=O)F.C=N
Reaction energy: 26.9 ± 0.7 kcal/mol
Barrier: 83.6 ± 2.1 kcal/mol

Reactant: CN(C(=O)F)C(C)(C)C=N
Product: C#N.CC(C)N(C)C(=O)F
Reaction energy: 7.0 ± 0.7 kcal/mol
Barrier: 102.7 ± 0.8 kcal/mol